Computed reactions and their energies (gas phase, electronic energies; products apart; closed-shell steps only; ±2 kJ/mol)

CN/C(O)=C(/SC)C(C)(N)[SiH3]

| product | reaction energy (kJ/mol) | kind |
|---|---|---|
| C/N=C(O)/C(SC)=C(\C)[SiH3].N | +26 | loss of ammonia |
| C.CNC(=O)C(=S)C(C)(N)[SiH3] | -41 | loss of methane |


CC(F)CN(C)C

| product | reaction energy (kJ/mol) | kind |
|---|---|---|
| C=CCN(C)C.F | +67 | loss of hydrogen fluoride |
| C/C=C\N(C)C.F | +58 | loss of hydrogen fluoride |
| C/C=C/N(C)C.F | +42 | loss of hydrogen fluoride |
| C[C-](F)C[NH+](C)C | +278 | [1,3] hydrogen shift |
| CC1CN(C)C1.F | +66 | loss of hydrogen fluoride |


NCC1C=C(F)C1=S

| product | reaction energy (kJ/mol) | kind |
|---|---|---|
| NC/C=C/C(F)=C=S | +33 | ring opening |
| NC/C=C\C(F)=C=S | +37 | ring opening |
| N=CC1CC(F)=C1S | -8 |  |
| C=N.FC1C=CC1=S | +106 |  |
| FC1=C(S)[C@H]2CN[C@@H]12 | +59 |  |
| F[C@H]1C(=S)[C@@H]2CN[C@H]12 | +59 |  |
| FC1=C2SNCC2C1 | +46 |  |
| C=N.FC1=C(S)C=C1 | +278 |  |